Isomers by computed energy, kJ/mol (electronic energies, gas phase; best shapes found; from a machine-learned potential, ±2 kJ/mol)

| isomer | energy |
|---|---|
| C#CC(=C)C=O | 0 |
| C=C=CC=C=O | 2 |
| C#CC1CC1=O | 94 |

| isomer | energy |
|---|---|
| NC1(/C=C/F)CS1 | 0 |
| C=C(N)C(F)C=S | 3 |
| N[C@@]12CS[C@@H]1[C@H]2F | 63 |
| CS[C@H]1C(=N)[C@@H]1F | 109 |